Calculated reactions, lowest barriers found (gas phase, electronic energies; products in contact; machine-learned potential, ±2 kJ/mol)

# CC(=O)SOOO

| product | reaction energy (kJ/mol) | barrier (kJ/mol) | kind |
|---|---|---|---|
| CC(=O)[S+]=O.[O-]O | 2 | 21 | dissociation |